Calculated reactions, lowest barriers found (gas phase, electronic energies; products apart)

COCC1=C(OC)CC1
→ C=C(COC)C(=C)OC: activation energy 1.58 ± 0.02 eV; ΔE -0.18 ± 0.02 eV
→ C=C1CCC1OC.C=O: activation energy 2.21 ± 0.02 eV; ΔE +0.55 ± 0.02 eV
→ CO[C@@]12CC[C@H]1COC2: activation energy 4.50 ± 0.02 eV; ΔE +0.25 ± 0.02 eV

C=C1ON(C)CCC1C
→ C=NCCC(C)C(C)=O: activation energy 1.35 ± 0.03 eV; ΔE -1.54 ± 0.03 eV
→ CC1CCN(C)CC1=O: activation energy 1.40 ± 0.09 eV; ΔE -1.95 ± 0.03 eV
→ C=NCCC(C)C(=C)O: activation energy 2.80 ± 0.03 eV; ΔE -1.12 ± 0.03 eV

CC(C)/C(P)=C(\S)CF
→ CC(C)[C@@H]1P[C@@]1(S)CF: activation energy 1.94 ± 0.03 eV; ΔE -0.22 ± 0.03 eV
→ C=C(S)C(=P)C(C)C.F: activation energy 2.26 ± 0.03 eV; ΔE +0.38 ± 0.03 eV
→ CC(C)C(P)C(=S)CF: activation energy 2.35 ± 0.03 eV; ΔE -0.09 ± 0.03 eV
→ C=C(S)C(F)(P)C(C)C: activation energy 2.89 ± 0.03 eV; ΔE +0.10 ± 0.03 eV
→ C.C/C=C(/P)C(=S)CF: activation energy 2.94 ± 0.03 eV; ΔE +0.77 ± 0.03 eV

CC1=CNCC1(C)N
→ CC1=C(C)CN=C1.N: activation energy 2.07 ± 0.02 eV; ΔE +0.18 ± 0.02 eV
→ C[C@@H]1[C@@H]2NC[C@@]1(C)N2: activation energy 2.91 ± 0.03 eV; ΔE +0.79 ± 0.02 eV
→ C=C1CNC=C1C.N: activation energy 3.15 ± 0.02 eV; ΔE +0.56 ± 0.02 eV
→ C[C@@]12CNC[C@]1(C)N2: activation energy 3.67 ± 0.02 eV; ΔE +0.46 ± 0.02 eV
→ CN/C=C(/C)C(C)=N: activation energy 4.21 ± 0.02 eV; ΔE +0.16 ± 0.02 eV